Loss of acetic acid, calculated barrier (electronic energies, gas phase; closed-shell steps only; from a machine-learned potential, ±0.8 kcal/mol)

barrier in kcal/mol
CC(=O)OCCCCN=[N+]=[N-] → C=CCCN=[N+]=[N-].CC(=O)O: 54.5
CC(=O)OCCCCOS(C)(=O)=O → C=CCCOS(C)(=O)=O.CC(=O)O: 54.2
CC(=O)O[C@@]1(N)N[C@@H](F)C1=O → CC(=O)O.N=C1NC(F)C1=O: 18.8
COP(=O)(OC)OCCCCOC(C)=O → C=CCCOP(=O)(OC)OC.CC(=O)O: 57.0
C#C/C=N\COC(C)=O → C#C[CH-][N+]#C.CC(=O)O: 47.0
CC(=O)O[C@@]1(N)N[C@@H](F)C1=O → CC(=O)O.NC1=NC(F)C1=O: 19.3